Substitution at oxygen: 5 computed examples (electronic energies, gas phase; relative to the pair in contact; products in contact; closed-shell steps only; ±0.6 kcal/mol)

(barrier, reaction energy; kcal/mol)
C=[N+]([O-])[O-].CC(=O)NCS>>C=N[O-].CC(=O)NC[SH]=O  71  12
CC#[O+].O=C=CC(=O)O>>CC(=O)O.O=C=CC#[O+]  6  -15
O=C=CC(=O)O.O=[N+]=O>>O=C=CC#[O+].O=[N+]([O-])O  26  12
C=[NH2+].CN(C)/C=C/CO>>C=CC=[N+](C)C.NCO  12  -6
O=C=CCO.O=[N+]=O>>C=CC#[O+].O=[N+]([O-])O  9  -14